Calculated start, saddle point and product (gas phase, no zero-point energy; ±0.5 kcal/mol)

CN(O)C(Cl)CO → C/[N+]([O-])=C/CO.Cl (loss of hydrogen chloride)

Start (Å)
C 1.656 0.768 0.600
N 0.555 0.352 -0.249
O 1.031 -0.555 -1.222
C -0.564 -0.188 0.434
Cl -0.173 -1.780 1.271
C -1.729 -0.440 -0.505
O -2.139 0.773 -1.092
H 2.416 1.220 -0.028
H 2.086 -0.074 1.152
H 1.285 1.508 1.306
H 1.235 -1.371 -0.735
H -0.839 0.499 1.230
H -1.434 -1.179 -1.251
H -2.570 -0.826 0.063
H -1.364 1.156 -1.512

Saddle point (Å), 14 kcal/mol above the start
C 1.750 0.802 0.721
N 0.684 0.236 -0.083
O 1.121 -0.670 -1.002
C -0.548 0.156 0.294
Cl -0.091 -2.355 0.957
C -1.666 -0.343 -0.568
O -2.332 0.802 -1.082
H 2.487 1.231 0.052
H 2.190 -0.007 1.302
H 1.335 1.565 1.372
H 0.836 -1.532 -0.526
H -0.806 0.746 1.163
H -1.299 -1.004 -1.346
H -2.366 -0.886 0.056
H -1.843 1.120 -1.844

Product (Å), 9 kcal/mol from the start
C 1.803 0.823 0.763
N 0.740 0.138 0.027
O 1.159 -0.806 -0.755
C -0.507 0.455 0.180
Cl -0.128 -3.076 0.551
C -1.602 -0.179 -0.608
O -2.528 0.810 -1.028
H 2.489 1.234 0.029
H 2.315 0.081 1.365
H 1.381 1.607 1.385
H 0.529 -2.139 -0.132
H -0.730 1.252 0.874
H -1.174 -0.740 -1.438
H -2.151 -0.880 0.019
H -2.145 1.283 -1.769

Changing bonds at start, saddle and product (Å; atoms numbered as listed): O3-H11 0.97, 1.03, 1.60; C4-Cl5 1.84, 2.64, 3.57; Cl5-H11 2.48, 1.93, 1.33